[R]C(N)(O)CCC=C (loss of ammonia): computed barriers for 5 substituents R (gas phase, no zero-point energy; lowest routes found; from a machine-learned potential, ±2 kJ/mol)

R = bromo: C=CCCC(N)(O)Br → C=CCCC(=O)Br.N

barrier, kJ/mol
C=CCCC(N)(O)Br → C=CCCC(=O)Br.N: 156
C=CCCC(N)(O)S → C=CCCC(=O)S.N: 162
C=CCCC(N)(O)C=O → C=CCCC(=O)C=O.N: 166
C=CCCC(N)(O)[Si](C)(C)C → C=CCCC(=O)[Si](C)(C)C.N: 167
C=CCCC(N)O → C=CCCC=O.N: 174